Calculated reactions (gas phase, electronic energies; relative to separate molecules; closed-shell steps only; from a machine-learned potential)

# COC(F)(CN)CO

| product | barrier (kJ/mol) | kind |
|---|---|---|
| CO/C(=C/O)CN.F | 232 ± 2 | loss of hydrogen fluoride |
| COC(O)(CN)CF | 298 ± 2 |  |
| CF.NCC(=O)CO | 328 ± 3 | loss of fluoromethane |
| C=O.COC(F)CN | 367 ± 2 | loss of formaldehyde |
| COCC(N)(F)CO | 427 ± 2 |  |

---

# COC(N)(Cl)SN=S

| product | barrier (kJ/mol) | kind |
|---|---|---|
| COC(=N)SN=S.Cl | 66 ± 9 | loss of hydrogen chloride |
| COC(N)=S=NSCl | 75 ± 9 | [1,4] shift of a group |
| COC(=N)Cl.S=NS | 136 ± 9 |  |

---

# N#COC1CO1.N/C(F)=C(\N)S

| product | barrier (kJ/mol) | kind |
|---|---|---|
| N=C(S)[C@@](N)(F)C(=N)O[C@@H]1CO1 | 88 ± 4 | addition |
| N=C(F)[C@@](N)(S)/N=C/O[C@@H]1CO1 | 142 ± 4 | addition |
| N=C(F)[C@@](N)(S)/N=C/O[C@H]1CO1 | 168 ± 4 | addition |